Computed barriers and reaction energies (gas phase, electronic energies; products apart; closed-shell steps only; from a machine-learned potential)

reactant: COC1C[CH2:1][S:2][CH2:3]C1=[O:4]
product: COC(C[CH:1]=[S:2])C(=[CH2:3])[OH:4]
bonds: broken C1–H5, S2–C3; formed O4–H5
reaction energy: 25 ± 1 kcal/mol
barrier: 60 ± 1 kcal/mol

reactant: C1C[CH:3]([O:2][CH3:1])C(=[O:4])CS1
product: C1C[CH:3]=C([OH:4])CS1.[CH2:1]=[O:2]
bonds: broken C1–H5, O2–C3; formed O4–H5
reaction energy: 19 ± 1 kcal/mol
barrier: 62 ± 1 kcal/mol

reactant: COC1CCS[CH2:1]C1=[O:2]
product: COC1CCS[CH:1]=C1[OH:2]
bonds: broken C1–H3; formed O2–H3
reaction energy: 8 ± 1 kcal/mol
barrier: 72 ± 1 kcal/mol

reactant: COC1C[CH2:1][S:2][CH2:3]C1=O
product: COC(C[CH3:1])C(=O)[CH:3]=[S:2]
bonds: broken C1–S2, C3–H4; formed C1–H4
reaction energy: 22 ± 1 kcal/mol
barrier: 77 ± 2 kcal/mol

reactant: CO[CH:1]1[CH2:2]CSC[C:3]1=O
product: CO/[CH:1]=[CH:2]/CSC[CH:3]=O
bonds: broken C1–C3, C2–H4; formed C3–H4
reaction energy: 21 ± 1 kcal/mol
barrier: 82 ± 1 kcal/mol